Calculated reaction energies (gas phase, electronic energies; reactants and products apart; closed-shell steps only; from a machine-learned potential, ±3 kJ/mol)

reactant: C=[N+](C)[O-].O=C/C=C\CF
product: CN1COC(/C=C\CF)O1
reaction energy: -64 kJ/mol

reactant: C=[N+](C)[O-].O=C/C=C\CF
product: CN(O)CC(=O)/C=C\CF
reaction energy: -109 kJ/mol

reactant: C=[N+](C)[O-].O=C/C=C\CF
product: CN(O)COC=C=CCF
reaction energy: +39 kJ/mol

reactant: C=[N+](C)[O-].O=C/C=C\CF
product: CN(O)CC(C=C=O)CF
reaction energy: -88 kJ/mol

reactant: C#CCCN.CNC
product: C=C(CCN)N(C)C
reaction energy: -156 kJ/mol

reactant: O=C/C=C/C(F)(F)F.[N-]=[N+]=N
product: O=C[C@@H]1N=NN[C@H]1C(F)(F)F
reaction energy: -95 kJ/mol

reactant: O=C/C=C/C(F)(F)F.[N-]=[N+]=N
product: O=C[C@@H]1NN=N[C@H]1C(F)(F)F
reaction energy: -89 kJ/mol

reactant: O=C/C=C/C(F)(F)F.[N-]=[N+]=N
product: [N-]=[N+]=NC(C=O)CC(F)(F)F
reaction energy: -72 kJ/mol

reactant: O=C/C=C/C(F)(F)F.[N-]=[N+]=N
product: N#N.O=C[C@@H]1N[C@H]1C(F)(F)F
reaction energy: -235 kJ/mol

reactant: O=C/C=C/C(F)(F)F.[N-]=[N+]=N
product: N=[N+]([NH-])C(C=C=O)C(F)(F)F
reaction energy: +55 kJ/mol

reactant: O=C/C=C/C(F)(F)F.[N-]=[N+]=N
product: N=NN(C=O)/C=C/C(F)(F)F
reaction energy: -69 kJ/mol

reactant: C[C@@]1([C@](O)(C=O)ON)C=N1
product: CC1(C(=O)C=O)C=N1.NO
reaction energy: +61 kJ/mol

reactant: C[C@@]1([C@](O)(C=O)ON)C=N1
product: C[C@@]1([C@]2(ON)O[C@H]2O)C=N1
reaction energy: +71 kJ/mol